Computed reactions, easiest found (electronic energies, gas phase; reactants and products apart; closed-shell steps only; from a machine-learned potential)

# O=C(Cl)[C@H]1O[C@H]2ON21

| product | barrier (kcal/mol) | reaction energy (kcal/mol) | kind |
|---|---|---|---|
| O=CO/N=C\C(=O)Cl | 23.8 ± 0.6 | -37.0 ± 0.6 |  |
| O=C1NC(C(=O)Cl)O1 | 35.5 ± 2.1 | -77.4 ± 0.6 |  |
| O=CNC(=O)C(=O)Cl | 37.4 ± 0.6 | -87.5 ± 0.6 |  |
| O=CN1OC1C(=O)Cl | 42.9 ± 2.1 | -15.8 ± 0.6 |  |
| O=C(Cl)C1OC=[N+]1[O-] | 46.6 ± 0.6 | 3.9 ± 0.6 | ring opening |
| O=C1O[C@H]2ON2[C@H]1Cl | 53.9 ± 0.6 | -29.0 ± 0.6 |  |


# C=CN(C=O)COC

| product | barrier (kcal/mol) | reaction energy (kcal/mol) | kind |
|---|---|---|---|
| COC/N=C/CC=O | 56.8 ± 0.6 | 10.2 ± 0.6 | [1,3] shift of a group |
| C=CN=C.COC=O | 66.1 ± 0.6 | 16.5 ± 0.6 |  |
| C#C.COC/N=C/O | 74.9 ± 0.6 | 48.2 ± 0.6 | loss of acetylene |
| C=CN(C)C=O.C=O | 79.3 ± 0.6 | 9.3 ± 0.6 | loss of formaldehyde |
| C=O.CC/C=N/C=O | 82.5 ± 0.6 | 13.7 ± 0.6 | loss of formaldehyde |
| C=C/N=C/OC.C=O | 86.4 ± 0.6 | 28.1 ± 0.6 | loss of formaldehyde |
| COCN1[C@H]2CO[C@H]21 | 89.7 ± 0.6 | 56.4 ± 0.6 |  |


# CN(N)C(O)=S.N=C(Cl)CS

| product | barrier (kcal/mol) | reaction energy (kcal/mol) | kind |
|---|---|---|---|
| CN(N)C(=S)OC(=N)CS.Cl | 31.6 ± 0.8 | 4.2 ± 0.8 |  |
| CN(NC(N)(Cl)CS)C(O)=S | 47.2 ± 0.8 | -14.7 ± 0.8 | addition |


# CN1CC(=S)CN1

| product | barrier (kcal/mol) | reaction energy (kcal/mol) | kind |
|---|---|---|---|
| CN1C[C@H]2S[C@H]2N1 | 45.3 ± 0.5 | 1.8 ± 0.5 |  |
| C=NNCC(=C)S | 51.5 ± 0.5 | 6.1 ± 0.5 |  |
| C[NH+]1CC([S-])=CN1 | 54.0 ± 0.5 | 29.0 ± 0.5 | hydrogen shift |
| CN1C=C([S-])C[NH2+]1 | 58.4 ± 0.5 | 31.6 ± 0.5 | hydrogen shift |
| C[N+]1=NCC([S-])C1 | 58.8 ± 0.5 | 23.4 ± 2.1 | hydrogen shift |
| CN1C=C(S)CN1 | 69.6 ± 0.5 | 1.6 ± 0.5 | [1,3] hydrogen shift |